Reactions found by calculation (gas phase, no zero-point energy; reactants and products apart; closed-shell steps only; from a machine-learned potential)

C[C@H]1CC(C([NH2:1])=[O:2])=N[C@@H]1C → C[C@H]1CC(C(=[NH:1])[OH:2])=N[C@@H]1C ([1,3] hydrogen shift): broken N1–H3; formed O2–H3; Ea = 2.12 ± 0.03 eV; energy change 0.59 ± 0.03 eV

C[C@@H]1[CH2:1][C@:2]1(OC/C=N/O)[NH2:3] → CC([CH3:1])[C:2](OC/C=N/O)=[NH:3] (rearrangement): broken C1–C2, N3–H4; formed C1–H4; Ea = 2.69 ± 0.09 eV; energy change -1.00 ± 0.03 eV

C[C@@H]1C[C@@]1(N)OC/[CH:1]=[N:2]/[OH:3] → C[C@@H]1C[C@@]1(N)OC[C:1]#[N:2].[OH2:3] (loss of water): broken C1–H4, N2–O3; formed O3–H4; Ea = 2.71 ± 0.03 eV; energy change -1.24 ± 0.03 eV

C=CC(F)(S)[OH:1].C[B-:2](=C=O)[CH:3]=[NH2+] → C=CC(F)(S)[O:1][CH:3](N)[BH-:2](C)C#[O+] (addition): broken O1–H4; formed O1–C3, H4–B2; Ea = 1.33 ± 0.04 eV; energy change -0.24 ± 0.04 eV

C=CC(O)(F)[SH:1].C[B-](C=[NH2+])=[C:2]=[O:3] → C=CC(O)(F)/[S+:1]=[C:2](/[B-](C)=C/N)[OH:3] (addition): broken S1–H4; formed S1–C2, H4–O3; Ea = 2.02 ± 0.04 eV; energy change -0.12 ± 0.04 eV

CCN/[N:1]=C(\C)[O:2][CH:3](C)[CH3:4] → CCN[NH:1]C(C)=[O:2].C[CH:3]=[CH2:4] (loss of propene): broken O2–C3, C4–H5; formed N1–H5; Ea = 2.09 ± 0.03 eV; energy change 0.28 ± 0.03 eV

CCN/N=C(\C)[O:1][CH:2](C)[CH3:3] → CCN/N=C(\C)[OH:1].C[CH:2]=[CH2:3] (loss of propene): broken O1–C2, C3–H4; formed O1–H4; Ea = 2.90 ± 0.03 eV; energy change 0.78 ± 0.03 eV